Computed reactions, easiest found (electronic energies, gas phase; products apart; closed-shell steps only; machine-learned potential)

reaction, reaction energy, barrier (kJ/mol)
CC1C=C(CO)NC1 -> CC1[CH-][NH+]=C(CO)C1 | 132 ± 2 | 260 ± 2
CC1C=C(CO)NC1 -> C=[NH+][C-](/C=C\C)CO | 176 ± 2 | 323 ± 9
CC1C=C(CO)NC1 -> C.OCC1=NCC=C1 | 32 ± 2 | 324 ± 2
CC1C=C(CO)NC1 -> CC1C=C([CH-]O)[NH2+]C1 | 241 ± 2 | 334 ± 2
CC1C=C(CO)NC1 -> CC/C=C\C(=N)CO | 26 ± 2 | 363 ± 9
CC1C=C(CO)NC1 -> C=O.CC1C=CNC1 | 95 ± 2 | 429 ± 2
C/C(F)=C(/Br)C#CF -> C=C(F)C(Br)=C=CF | -45 ± 2 | 184 ± 2